Calculated reaction path (electronic energies, gas phase; from a machine-learned potential, ±0.6 kcal/mol)

C[C@@H]1C[C@@H]2CN[C@@]21CBr → CCCC1CN=C1CBr

Reactant (Å):
C 0.297 -1.960 -0.522
C 0.831 -0.640 -0.009
C 0.632 -0.342 1.503
C -0.276 0.850 1.160
C -1.726 0.448 0.820
N -1.416 0.499 -0.629
C 0.019 0.646 -0.364
C 0.710 1.654 -1.222
Br 0.916 0.931 -3.028
H -0.738 -2.115 -0.211
H 0.341 -2.006 -1.610
H 0.883 -2.787 -0.123
H 1.872 -0.525 -0.315
H 1.552 -0.050 2.005
H 0.154 -1.135 2.080
H -0.131 1.794 1.676
H -2.501 1.157 1.105
H -1.992 -0.541 1.205
H -1.680 -0.311 -1.175
H 1.716 1.872 -0.876
H 0.126 2.562 -1.332

Transition state (Å), 92.0 kcal/mol above it:
C 0.155 -2.143 -0.427
C 0.823 -0.845 -0.044
C 0.637 -0.326 1.384
C -0.310 0.839 1.108
C -1.780 0.458 0.773
N -1.558 0.706 -0.697
C -0.180 0.930 -0.408
C 0.710 1.781 -1.238
Br 0.745 1.173 -3.077
H -0.937 -2.068 -0.387
H 0.424 -2.444 -1.437
H 0.445 -2.943 0.261
H 1.817 -0.726 -0.462
H 1.579 0.019 1.808
H 0.215 -1.072 2.062
H -0.183 1.748 1.692
H -2.549 1.118 1.170
H -2.035 -0.573 1.030
H -0.491 -0.191 -0.840
H 1.735 1.762 -0.880
H 0.327 2.798 -1.253

Product (Å), at -2.2 kcal/mol:
C 0.030 -2.524 0.094
C 0.870 -1.264 -0.073
C 0.710 -0.235 1.054
C -0.367 0.824 0.856
C -1.831 0.467 0.474
N -1.665 1.222 -0.804
C -0.448 1.501 -0.491
C 0.554 2.289 -1.262
Br 0.628 1.752 -3.124
H -1.037 -2.315 0.094
H 0.224 -3.227 -0.713
H 0.270 -3.022 1.035
H 1.919 -1.562 -0.112
H 1.654 0.300 1.182
H 0.532 -0.752 2.001
H -0.324 1.540 1.680
H -2.605 0.892 1.111
H -2.037 -0.585 0.297
H 0.654 -0.797 -1.036
H 1.552 2.147 -0.860
H 0.308 3.347 -1.262

Changing bonds at start, saddle and product (Å; atoms numbered as listed): C2-C7 1.56, 2.07, 3.09; N6-H19 1.01, 1.40, 3.08; C2-H19 2.79, 1.67, 1.09